Isomers by computed energy, kcal/mol (gas phase, no zero-point energy; best shapes found; machine-learned potential, ±0.6 kcal/mol)

CC1NC=C(Cl)C1(C)C  0.0
CC1=[NH+][CH-]C(Cl)C1(C)C  26.1
C/C=[NH+]\[CH-]C(Cl)=C(C)C  35.5
C/C=[NH+]/[CH-]C(Cl)=C(C)C  39.3

C#CC(/C=C/F)CC=O  0.0
F/C=C/C1=C=COCC1  15.5
C#CC(=C=CF)CCO  23.1

C/C=C(\Cl)C(C)C  0.0
C=C(C)C(Cl)CC  0.9
C=CC(C)(Cl)CC  2.3
CC[C@@]1(Cl)C[C@@H]1C  8.9

C=C1C=C(C)OC(=S)C1  0.0
C=C1C=C(C)CC(=S)O1  0.9
C=C(O)/C=C(/C)C=C=S  21.4
CC12C=C(C1)OC(=S)C2  68.3